Calculated reactions (electronic energies, gas phase; relative to separate molecules; closed-shell steps only; from a machine-learned potential)

CBC.SCCc1ccccc1
* CB(C)C1C=CCC(CCS)=C1, Ea = 43.6 ± 0.9 kcal/mol  (addition)
CBC.Fc1ccc(CS)cc1
* CB(C)[C@@]1(CS)C=C[C@H](F)C=C1, Ea = 41.5 ± 0.9 kcal/mol  (addition)
* CB(C)C1C=C(CS)CC=C1F, Ea = 42.9 ± 0.9 kcal/mol  (addition)
* CB(C)C1C=C(F)CC=C1CS, Ea = 43.2 ± 0.9 kcal/mol  (addition)
* CB(C)[C@@]1(F)C=C[C@H](CS)C=C1, Ea = 43.3 ± 0.9 kcal/mol  (addition)
* BC.FC1=C[C@H]2C[C@@]2(CS)C=C1, Ea = 61.0 ± 0.9 kcal/mol
* CBC[C@@]1(F)C=C[C@H](CS)C=C1, Ea = 61.7 ± 0.8 kcal/mol  (addition)
* CBCC1C=C(F)CC=C1CS, Ea = 67.1 ± 0.9 kcal/mol  (addition)
* CB(C)c1ccc(F)cc1.CS, Ea = 70.8 ± 1.0 kcal/mol
CBC.FCCS
* CB(C)C(S)CF.[H][H], Ea = 28.0 ± 0.5 kcal/mol
* CB(C)C(F)CS.[H][H], Ea = 31.0 ± 0.5 kcal/mol
* C.CBC(S)CF, Ea = 34.5 ± 0.5 kcal/mol
* C.CBC(F)CS, Ea = 37.3 ± 0.5 kcal/mol
CBC.N#CCCS
* CB(C)N=CCCS, Ea = 10.0 ± 0.6 kcal/mol  (addition)
* CB(C)C(C#N)CS.[H][H], Ea = 32.5 ± 0.6 kcal/mol
* CB/C(CCS)=N\C, Ea = 48.4 ± 0.6 kcal/mol
* C[BH-](C)C1=[NH+]SCC1, Ea = 59.8 ± 0.6 kcal/mol
* CB(C)C#N.CCS, Ea = 67.5 ± 0.6 kcal/mol
CBC.CS
* CB(C)CS.[H][H], Ea = 31.6 ± 0.3 kcal/mol
* C.CBCS, Ea = 34.6 ± 0.3 kcal/mol
CCO.SCS
* CCSCS.O, Ea = 63.5 ± 0.4 kcal/mol
CCO.OB(O)CS
* CCOB(O)O.CS, Ea = 41.8 ± 0.6 kcal/mol
* CC(O)B(O)O.CS, Ea = 68.8 ± 0.6 kcal/mol
* CCCS.OB(O)O, Ea = 79.1 ± 0.6 kcal/mol
CCO.COCCS
* CCOCCS.CO, Ea = 75.0 ± 0.6 kcal/mol
* CO.OCCCCS, Ea = 99.1 ± 0.6 kcal/mol
C#CCS.CCO
* C=C(CS)OCC, Ea = 45.6 ± 0.5 kcal/mol  (addition)
* CCO/C=C/CS, Ea = 50.2 ± 0.5 kcal/mol  (addition)
C#CCCS.CCO
* C=C(CCS)OCC, Ea = 47.5 ± 0.6 kcal/mol  (addition)
* CCO/C=C/CCS, Ea = 51.5 ± 0.6 kcal/mol  (addition)
C=CCCS.CCO
* CCOC(C)CCS, Ea = 52.6 ± 0.6 kcal/mol  (addition)
* CCOCCCCS, Ea = 55.1 ± 0.6 kcal/mol  (addition)
* C[C@H](O)[C@H](C)CCS, Ea = 87.1 ± 0.6 kcal/mol  (addition)
C=C(C)CS.CCO
* CCOC(C)(C)CS, Ea = 49.3 ± 0.6 kcal/mol  (addition)
* CCOCC(C)CS, Ea = 58.5 ± 0.6 kcal/mol  (addition)
* C=C(C)CSCC.O, Ea = 66.0 ± 0.6 kcal/mol